Isomers by computed energy, kcal/mol (electronic energies, gas phase; best shapes found; machine-learned potential, ±0.6 kcal/mol)

isomer,energy
B1CC[C@H]2C=C[C@H]2C1,0.0
C=C1[C@@H]2CBCC[C@H]12,8.1
BCCC1C=CC1=C,25.8
BCC/C=C/C=C=C,33.1
BCCC1=C[C@H]2C[C@@H]12,44.7
BCCC1=CC=C1C,59.5

---

isomer,energy
Nc1nc(=O)[nH]s1,0.0
N=c1nc(N)so1,20.3
[NH2+]=c1[nH]nc([O-])s1,25.1
NC(=S)NN=C=O,28.3
NC(=S)N1NC1=O,53.4
N=C(S)N1NC1=O,65.1

---

isomer,energy
C=C(C1=CC1)C(N)(O)O,0.0
CC(=C1C=C1)C(N)(O)O,6.4
CC1(C2=CC2)NC1(O)O,16.2
NC(O)(O)C1=C2CC2C1,29.3

---

isomer,energy
CN(C)/C=C/CC#N,0.0
CN(C)C1C=CC=N1,5.7
CN(C)[C@H]1C[C@H]1C#N,9.5
CN(C)C1=CC[C]N1,36.4

---

isomer,energy
CN1CCCC1CO,0.0
CN1CCCOCC1,13.8
C=CN(C)CCCO,17.2

---

isomer,energy
CC1=CC(C)(C=O)C(=O)CN1,0.0
C=C1CC(C)(C=O)C(=O)CN1,3.7
C=C(C=O)C1(O)C=C(C)NC1,11.9
C=C1NC[C@]2(O)[C@H]1[C@@]2(C)C=O,19.1
C=C(NC)[C@H]1C(=O)[C@]1(C)C=O,41.1

---

isomer,energy
CS[C@](C)(Cl)[C@@]1(C)C=NOC1,0.0
C=C(/C(C)=N/O)C(C)(Cl)SC,9.3
C=C(/C(C)=N\O)C(C)(Cl)SC,9.8
C=C([C@H](C)N=O)[C@@](C)(Cl)SC,24.7

---

isomer,energy
CO[C@H]1CN=C[C@H]1C(F)(F)F,0.0
CN(/C=C/C(F)(F)F)CC=O,3.7
C=COC(/C=N/C)C(F)(F)F,16.0
C/[N+](=C/C=C(F)F)CC([O-])F,47.0

---

isomer,energy
CC(=O)CN(C)/C=C/CCO,0.0
C=C(O)CN(C)/C=C/CCO,8.3
CC(=O)CN(C)CC1CCO1,13.3
C=C(C)OC(/C=N\C)CCO,15.4
C=C([O-])C/[N+](C)=C\CCCO,37.7

---

isomer,energy
C=C(CO)C(C)(C)N,0.0
CC(C)=C(CN)CO,2.5
C=C(CO)CC(C)N,3.9
CC(C)(N)C1(C)CO1,8.1
CC1(C)NC1(C)CO,9.7